Calculated reactions, lowest barriers found (electronic energies, gas phase; relative to separate molecules; products apart, ions in contact; closed-shell steps only)

product, barrier, reaction energy (eV)

From C/C=C1/OC1(C)C
CC1C(=O)C1(C)C	1.28 ± 0.09	-0.17 ± 0.01  ([1,3] shift of a group)
C=C(C)/C(O)=C\C	2.16 ± 0.01	-0.64 ± 0.01
From CCC1CCCP1
C1=PCCC1.CC	3.76 ± 0.09	0.84 ± 0.02  (loss of ethane)
CC/C=P/CCC	4.10 ± 0.02	0.74 ± 0.02
CC/C=P\CCC	4.22 ± 0.02	0.78 ± 0.02
From CC(F)N(O)CC(=N)C(=O)F
CC(F)N1CC(=N)C(=O)O1.F	2.13 ± 0.03	-0.01 ± 0.03  (loss of hydrogen fluoride)
CC(F)/N=C/C(=N)C(=O)F.O	2.57 ± 0.04	-1.04 ± 0.03  (loss of water)
CC(F)N(O)CC(=N)F.[C-]#[O+]	2.84 ± 0.03	0.31 ± 0.03  (loss of carbon monoxide)
C/C(F)=N\CC(=N)C(=O)F.O	2.93 ± 0.03	-1.11 ± 0.03  (loss of water)
C/C(F)=N/CC(=N)C(=O)F.O	2.98 ± 0.03	-1.33 ± 0.03  (loss of water)
C[C@@H](F)N1CC(=N)[C@@](O)(F)O1	3.23 ± 0.03	0.07 ± 0.03
From CNCC1CCC(N)=N1
CNCC1CCC(=N)N1	2.42 ± 0.03	0.11 ± 0.03  ([1,3] hydrogen shift)
CN1C[C@@H]2CC[C@@]1(N)N2	2.53 ± 0.03	0.38 ± 0.03
C=NC.NC1CCC=N1	2.91 ± 0.03	1.40 ± 0.03
C[NH2+]CC1=N[C-](N)CC1	2.99 ± 0.03	2.80 ± 0.03  ([1,3] hydrogen shift)
CCC(CNC)N=C=N	4.09 ± 0.03	0.85 ± 0.03
C/C=C(N)\N=C/CNC	4.60 ± 0.03	1.28 ± 0.03
From CCSC1CS1
CCS/C=C/S	2.10 ± 0.02	0.09 ± 0.02
CCSCC=S	2.21 ± 0.02	0.08 ± 0.02
C=C(S)SCC	2.61 ± 0.09	0.05 ± 0.02
SCC1CCS1	3.39 ± 0.02	-0.03 ± 0.02
From C=CSF.O=NC#CF
FSC1CC(F)=C=NO1	0.47 ± 0.03	-1.93 ± 0.03  ([4+2] cycloaddition)
[O-][N+]#CC(F)(F)CC=S	1.60 ± 0.09	-3.84 ± 0.03
From COC[O+](C)CC(F)F
COC[O+](C)C(C)(F)F	2.26 ± 0.03	-0.27 ± 0.03
C=O.C[O+](C)CC(F)F	2.53 ± 0.03	0.36 ± 0.03  (loss of formaldehyde)
C.C=[O+]COCC(F)F	2.66 ± 0.03	0.40 ± 0.03  (loss of methane)
C.C/[O+]=C/OCC(F)F	2.90 ± 0.03	-0.62 ± 0.03  (loss of methane)
CO.C[O+]1CC1C(F)F	4.41 ± 0.03	0.96 ± 0.03  (loss of methanol)
From CC(C)=C(F)C(C)CC1=CS1
C[C@@H]1CC(=S)[C@H]2C(C)(C)[C@@]12F	0.92 ± 0.03	-1.72 ± 0.03
CC(C)=C(F)C(C)CC=C=S	1.45 ± 0.09	-1.13 ± 0.03
CC(C)=C(F)C(C)C=C=CS	1.96 ± 0.04	-0.56 ± 0.03
CC(C)=C=C(C)CC1=CS1.F	3.12 ± 0.03	1.07 ± 0.03  (loss of hydrogen fluoride)
From S=C(Cl)C1(Cl)C=C1
S=C(Cl)C1=CC1Cl	1.48 ± 0.02	-0.10 ± 0.02  ([1,3] shift of a group)
ClC1(Cl)SC12C=C2	1.54 ± 0.02	0.57 ± 0.02
Clc1ccsc1Cl	1.74 ± 0.09	-2.61 ± 0.02  ([1,3] shift of a group)
ClSC(Cl)=C1C=C1	1.86 ± 0.09	0.42 ± 0.02  ([1,3] shift of a group)
Cl[C@@]12[C@H]3[C@@H]1S[C@]32Cl	1.87 ± 0.02	0.94 ± 0.02
From CC(=S)C#CCl.CC(=S)C1CP1
CC1=C=C(Cl)[C@@](C)([C@H]2CP2)SS1	0.51 ± 0.04	-1.15 ± 0.04  ([4+2] cycloaddition)
From CC(=N)CC=O.CNCSNO
CNCSNOC(C)(N)CC=O	1.46 ± 0.04	-0.95 ± 0.04  (addition)
From O=C=C1NCCON1CF
O=CCN/C(C=O)=N/CF	1.22 ± 0.03	-2.39 ± 0.03
O=C1OCCN/C1=N/CF	1.52 ± 0.09	-3.07 ± 0.03  ([1,3] shift of a group)
[O-]/C=C1\NCCO\[N+]1=C/F	1.62 ± 0.03	0.56 ± 0.03  ([1,4] hydrogen shift)